Lowest calculated barriers found (gas phase, no zero-point energy; products apart; closed-shell steps only)

reaction, reaction energy, barrier (kcal/mol)
CC(NCN)C(=O)C=O>>C[C@H]1NCN[C@]1(O)C=O  -7.7 ± 0.6  30.0 ± 0.6
CC(NCN)C(=O)C=O>>C/C=N/CN.O=C=CO  44.1 ± 0.6  53.7 ± 0.6
CC(NCN)C(=O)C=O>>CC(=[NH+]/CN)/C([O-])=C\O  27.1 ± 0.6  56.9 ± 2.1
CC(NCN)C(=O)C=O>>C=N.CC(N)C(=O)C=O  21.2 ± 0.6  62.0 ± 0.7
CC(NCN)C(=O)C=O>>C=O.CC1NCNC1=O  -1.7 ± 0.6  64.1 ± 0.6
CC(NCN)C(=O)C=O>>C[C@H]1N[C@@H](N)[C@@H](O)C1=O  -14.1 ± 0.6  80.7 ± 0.7
C[C@H]1CC[C@@]2(CO)C[C@@H]1N2>>C=CC(C)CCC(=N)CO  6.3 ± 0.7  55.0 ± 2.1
C[C@H]1CC[C@@]2(CO)C[C@@H]1N2>>C=C(CO)CCC(C)C=N  9.9 ± 0.7  77.2 ± 0.7
C[C@H]1CC[C@@]2(CO)C[C@@H]1N2>>CCCCC1(CO)CC=N1  15.4 ± 0.7  106.4 ± 0.7
C[C@H]1CC[C@@]2(CO)C[C@@H]1N2>>CC[C@H](C)[C@@H]1CC(CO)=N1  11.9 ± 0.7  109.7 ± 0.7
C[C@H]1CC[C@@]2(CO)C[C@@H]1N2>>C=C[C@@H]1C[C@@](CC)(CO)N1  20.0 ± 0.7  115.6 ± 0.7
C=CC/C(C)=C(/C)CC>>CC[C@]1(C)C[C@@H]2C[C@@]21C  8.5 ± 0.4  63.7 ± 2.0
C=CC/C(C)=C(/C)CC>>CC/C(C)=C(/C)C1CC1  6.9 ± 0.4  68.5 ± 0.4
C=CC/C(C)=C(/C)CC>>C.C=C/C=C(/C)C(=C)C  13.8 ± 0.4  80.2 ± 2.0
C=CC/C(C)=C(/C)CC>>CC1=C(C)[C@H](C)[C@H](C)C1  -22.4 ± 0.4  84.6 ± 0.5
C=CC/C(C)=C(/C)CC>>CCC(C)=C1CC(C)C1  1.4 ± 0.4  96.5 ± 0.5